Calculated relative energies of isomers, kJ/mol (gas phase, no zero-point energy; best shapes found)

| isomer | energy |
|---|---|
| C1CC2SSSC2=N1 | 0 |
| S=C1CCN=C1SS | 56 ± 2 |
| SSC1=NCC=C1S | 59 ± 2 |
| SSC1=C(S)CC=N1 | 67 ± 2 |
| [S-]C1=C(SS)[NH+]=CC1 | 115 ± 3 |
| S=[SH]C1=NCCC1=S | 167 ± 2 |

| isomer | energy |
|---|---|
| C=C/C(O)=C(\C)N=N | 0 |
| C/C=C(\O)C(C)=[N+]=[N-] | 12 ± 2 |
| C=C(N=N)/C(O)=C/C | 35 ± 2 |
| CC1CC(N=N)=C1O | 42 ± 2 |
| C=C([NH+]=N)/C([O-])=C/C | 165 ± 9 |